Lowest calculated barriers found (gas phase, electronic energies; relative to separate molecules; ±1.8 kJ/mol)

**C=P.NC1CO1**

| product | barrier (kJ/mol) | reaction energy (kJ/mol) | kind |
|---|---|---|---|
| NC1COPC1 | 85 | -252 |  |
| CPNC1CO1 | 134 | -135 | addition |